Loss of methane, calculated (gas phase, electronic energies; products apart; closed-shell steps only; machine-learned potential)

(barrier, reaction energy; kJ/mol)
CC(CO)CC(C)(C)N>>C.CC(=N)CC(C)CO  388 ± 9  +60 ± 3
CC1=NOC(C)(N)CC1>>C.CC1=NOC(=N)CC1  388 ± 9  +59 ± 3
C#CC[C@@H]1C[C@H]1/C=C/NC(C)=O>>C.C#CC[C@@H]1C[C@H]1/C=C/N=C=O  364 ± 4  +68 ± 4
CC[C@@]1(C)C=N[C@@H](C)CC1>>C.CCC1=CN=C(C)CC1  318 ± 3  +53 ± 3
COCOC(C)OC>>C.COC(C)OC=O  416 ± 1  -67 ± 1
CC(=O)NC(C)(C)C>>C.CC(C)(C)N=C=O  352 ± 2  +57 ± 2
C=C=C(F)C(Br)COC>>C.C=C=C(F)C(Br)C=O  375 ± 9  +8 ± 3
C/C(C#N)=C(/Cl)C(C)O>>C.C=C(C#N)/C(Cl)=C/O  304 ± 9  +65 ± 3
C=C[SiH](C)S/C(Cl)=C(/C)OC>>C.C=C[Si]1(C)OC(C)=C(Cl)S1  275 ± 3  -191 ± 3
CCN(CC)CC(C)(C)O>>C.CCN(CC)CC(C)=O  361 ± 3  +34 ± 3
CCOC(C)(O)C=O>>C.CCOC(=O)C=O  370 ± 2  +10 ± 1
CC(C)(C)N(O)S>>C.CC(C)=[N+]([O-])S  275 ± 2  +73 ± 2
COC[C@@H]1C[C@H]1/C=C/C(C)=O>>C.CC(=O)/C=C/[C@@H]1C[C@H]1C=O  381 ± 9  -10 ± 2
CC=C=CC/C(=C/S)NC>>C.CC=C=CCC(=N)C=S  291 ± 9  +46 ± 3
CC[C@@H]1[C@@H](F)CC[C@]1(C)O>>C.CC[C@H]1C(=O)CC[C@@H]1F  376 ± 3  +32 ± 3